Calculated reactions, lowest barriers found (gas phase, electronic energies; products apart; closed-shell steps only; machine-learned potential, ±3 kJ/mol)

From C/C=N/C(C)/C(C)=N/N

| product | barrier (kJ/mol) | reaction energy (kJ/mol) | kind |
|---|---|---|---|
| C=C1[C@H](C)N[C@H](C)N1N | 249 | -7 |  |
| C/C=N/C(C)=C(\C)NN | 286 | 40 | [1,3] hydrogen shift |
| CC1=N[C@H](C)N(N)[C@@H]1C | 287 | -34 |  |
| C=CNC(C)/C(C)=N/N | 288 | 18 | [1,3] hydrogen shift |
| CCN1[C@H](C)[C@@]1(C)N=N | 294 | 90 |  |
| C/C=N/CC.C=C=NN | 319 | 173 |  |
| C.C/C=N/C(C)C#[N+][NH-] | 364 | 190 | loss of methane |